Isomers by computed energy, kcal/mol (gas phase, no zero-point energy; best shapes found)

C[C@@H]1N[C@@](C)(Cl)CO1  0.0
CC1(Cl)COCCN1  2.3 ± 0.6
ClCC1COCCN1  9.3 ± 0.6
C=CNC(C)(Cl)CO  11.3 ± 0.6
C=C(Cl)COCCN  27.0 ± 0.6

---

CCC(C)C(=N)F  0.0
CCCCC(=N)F  1.0 ± 0.5
C[C@@H]1CC[C@]1(N)F  8.8 ± 0.5

---

C=C(C)/N=C\C#CC  0.0
C=C1CC(C)=C=CN1  7.0 ± 0.6
CC1=C=CN=C(C)C1  7.5 ± 0.6
CC1(C)CC#CC=N1  22.3 ± 0.6

---

CCC1OONCP1  0.0
CCC([O-])PC[NH+]=O  4.3 ± 2.1
CCC([OH+][O-])PC=N  20.6 ± 0.6
CC/C=P\CN[OH+][O-]  59.4 ± 0.6

---

CC(C#N)C(C)(C)F  0.0
C=C(N)/C(C)=C(\C)F  21.8 ± 0.6
C[C@@H]1C(=N)C[C@]1(C)F  22.4 ± 0.6
CC1=C(N)CC1(C)F  22.9 ± 0.6

---

CC(=C=O)CCC(O)[SiH2]Br  0.0
C[C@@H]1CC[C@@]([SiH3])(Br)OC1=O  1.4 ± 0.7
CC(=C=O)CCC(O)([SiH3])Br  30.8 ± 0.7
C[C@@]1(C=O)C[C@@H]1[C@@](O)([SiH3])Br  36.1 ± 0.7